Calculated reactions (gas phase, no zero-point energy; relative to the pair in contact; ±0.6 kcal/mol)

From O=CCl.[C-]#N
* C#N.[C-]#[O+].[Cl-], barrier 2.4 kcal/mol
* N#CO[CH-]Cl, barrier 63.2 kcal/mol

---

From COc1ccco1.[F-]
* CF.[O-]c1ccco1, barrier 7.6 kcal/mol
* CO/C([O-])=C/C=C/F, barrier 26.6 kcal/mol
* COC#C/C=C\[O-].F, barrier 31.5 kcal/mol
* CO/C([O-])=C/C=C\F, barrier 35.2 kcal/mol

---

From CC#[O+].CS(=O)(=O)C=O
* CC(=O)[O+]=S(C)(=O)C=O, barrier 3.5 kcal/mol
* CC(=O)O[S+](C)O.[C-]#[O+], barrier 21.0 kcal/mol